Computed reactions, easiest found (electronic energies, gas phase; products apart; machine-learned potential)

C#CC(C)(C)NC(C)O

| product | barrier (kJ/mol) | reaction energy (kJ/mol) |
|---|---|---|
| C#CC(C)(C)N.CC=O | 175 ± 3 | +55 ± 3 |
| C#CC(C)(C)/N=C/C.O | 231 ± 3 | +43 ± 3 |
| C#CC(C)(C)NC=C.O | 234 ± 3 | +73 ± 3 |
| C=C1OC(C)NC1(C)C | 242 ± 3 | -124 ± 3 |
| C=C1N(C(C)O)C1(C)C | 361 ± 9 | +12 ± 3 |